Calculated reaction path (gas phase, electronic energies; ±0.5 kcal/mol)

CC(Br)(CN)CN → CC1(CN)C[NH2+]1.[Br-] (loss of bromide)

18
reactant, positions in Å
C 0.040 -1.925 0.147
C 0.311 -0.459 0.412
Br 1.595 -0.347 1.916
C 0.966 0.190 -0.797
N 1.102 1.632 -0.634
C -0.939 0.291 0.871
N -1.853 0.433 -0.260
H -0.766 -1.996 -0.584
H 0.926 -2.420 -0.246
H -0.266 -2.432 1.059
H 0.300 0.006 -1.643
H 1.907 -0.333 -0.996
H 1.482 2.041 -1.476
H 1.759 1.830 0.112
H -0.642 1.246 1.306
H -1.424 -0.300 1.648
H -2.794 0.583 0.072
H -1.592 1.254 -0.791

18
transition state, 36.0 kcal/mol above the reactant
C -0.216 -1.887 0.039
C -0.022 -0.409 0.123
Br 2.153 -0.346 1.826
C 0.815 0.240 -0.947
N 0.954 1.664 -0.699
C -0.716 0.380 1.125
N -1.648 0.411 -0.015
H -0.453 -2.190 -0.979
H 0.724 -2.346 0.340
H -0.993 -2.228 0.719
H 0.318 0.082 -1.906
H 1.756 -0.312 -0.955
H 1.396 2.107 -1.492
H 1.589 1.764 0.092
H -0.304 1.345 1.371
H -1.087 -0.167 1.980
H -2.524 -0.079 0.048
H -1.631 1.263 -0.553

18
product, +27.5 kcal/mol relative to the reactant
C -0.700 -1.923 -0.303
C -0.250 -0.530 0.016
Br 2.559 1.482 1.861
C 0.859 0.067 -0.844
N 0.764 1.524 -0.816
C -0.448 0.028 1.362
N -1.316 0.494 0.237
H -0.993 -2.009 -1.349
H 0.131 -2.605 -0.126
H -1.529 -2.236 0.330
H 0.729 -0.296 -1.863
H 1.811 -0.289 -0.447
H 1.073 1.915 -1.694
H 1.392 1.863 -0.071
H 0.263 0.769 1.726
H -0.978 -0.571 2.089
H -2.289 0.235 0.204
H -0.967 1.376 -0.196

Changing bonds at start, saddle and product (Å; atoms numbered as listed): C2–Br3 1.98, 2.76, 3.92; C2–N7 2.44, 1.83, 1.49


C=C(C(C)C)C(C)Cl → C=CC(=C)C(C)C.Cl (loss of hydrogen chloride)

21
reactant, positions in Å
C -1.495 -0.777 1.097
C -0.580 -0.182 0.330
C 0.287 0.936 0.852
C 0.075 2.229 0.064
C 1.765 0.544 0.861
C -0.367 -0.607 -1.104
C -0.199 -2.100 -1.294
Cl -1.745 -0.032 -2.128
H -1.643 -0.463 2.122
H -2.135 -1.564 0.722
H -0.017 1.113 1.886
H 0.684 3.029 0.485
H 0.364 2.107 -0.981
H -0.969 2.536 0.085
H 1.924 -0.373 1.427
H 2.143 0.390 -0.151
H 2.362 1.335 1.314
H 0.492 -0.087 -1.517
H -0.062 -2.337 -2.347
H -1.067 -2.639 -0.924
H 0.677 -2.433 -0.736

21
transition state, 51.3 kcal/mol above the reactant
C -0.884 -1.040 1.472
C -0.202 -0.362 0.527
C 0.429 0.982 0.813
C -0.111 2.087 -0.093
C 1.952 0.892 0.717
C -0.031 -0.939 -0.782
C -0.573 -2.150 -1.267
Cl -2.221 0.151 -2.097
H -1.030 -0.614 2.455
H -1.321 -2.009 1.286
H 0.169 1.230 1.845
H 0.320 3.042 0.207
H 0.147 1.910 -1.136
H -1.196 2.149 -0.042
H 2.350 0.133 1.392
H 2.269 0.646 -0.297
H 2.399 1.851 0.975
H 0.545 -0.354 -1.490
H -0.055 -2.586 -2.112
H -1.485 -1.536 -1.757
H -0.977 -2.857 -0.556

21
product, +14.6 kcal/mol relative to the reactant
C -0.950 -1.009 1.436
C -0.140 -0.432 0.539
C 0.486 0.917 0.817
C -0.042 1.976 -0.151
C 2.012 0.856 0.779
C 0.162 -1.041 -0.770
C -0.242 -2.240 -1.213
Cl -3.037 0.110 -2.018
H -1.152 -0.529 2.383
H -1.434 -1.957 1.251
H 0.184 1.204 1.826
H 0.381 2.952 0.086
H 0.232 1.742 -1.182
H -1.127 2.046 -0.102
H 2.396 0.112 1.476
H 2.375 0.605 -0.219
H 2.432 1.826 1.045
H 0.770 -0.444 -1.440
H 0.035 -2.582 -2.199
H -2.006 -0.575 -1.677
H -0.838 -2.910 -0.607

Bond lengths, start to saddle to product (Å; atoms in order): C6–Cl8 1.81, 2.78, 3.62; C7–H20 1.09, 1.20, 2.47; Cl8–H20 2.95, 1.87, 1.28